Calculated relative energies of isomers, kcal/mol (electronic energies, gas phase; best shapes found; machine-learned potential, ±0.6 kcal/mol)

S=C1CC(Cl)=CO1  0.0
C=C(C=O)C(=S)Cl  7.2
O=C/C(Cl)=C1\CS1  15.0
O/C=C(/Cl)C=C=S  19.0
O=C=C(Cl)CC=S  20.1
C=C1SC1(Cl)C=O  21.6
O=CC1(Cl)CC1=S  28.8

C=C=C/C(=C/O)C(C)=O  0.0
C=C=C/C(C=O)=C(\C)O  0.2
CC(=O)C1(C=O)C=C1C  15.2

C[SiH2]C(=C=C(C)O)CCl  0.0
C[SiH2]C1(C)O/C1=C/CCl  9.4
C[SiH2]C(C)(O)C#CCCl  10.1

NC1(N)CCCN1  0.0
N[C@H]1CCN[C@H]1N  5.2
N=CC(N)CCN  14.1
N[C@H]1[CH-]C[NH2+][C@H]1N  68.1

C=C(CC)B(C)OBC  0.0
CB1CCC(B(C)O)C1  6.2
C=C(CC)B(O)CBC  23.9
C=C(CCBC)B(C)O  28.1
CB1[O+]2[BH-](C)CCC12C  46.5

CN1CS[C@]2(C)C[C@]12N  0.0
C=C1CC1(N)N(C)CS  31.8
C=C1CC1(N)[NH+](C)C[S-]  50.4

C=N/C=C1/CC(S)CS1  0.0
C=N[C][C@H]1C[C@@H](S)CS1  32.1
C=NC=C=CC(S)CS  36.3

COC(CSC=O)OC=O  0.0
CO[C@H]1O[C@H](OC=O)CS1  2.3
CO[C@H]1OC[C@H](OC=O)S1  5.7
COC(O)S/C=C/OC=O  17.7

CCC(=O)C(C)(F)CC  0.0
C/C=C(\O)C(C)(F)CC  11.1
CC[C@]1(O)[C@H](C)[C@]1(C)F  25.2

CC1OC(=N)/C(=C\S)O1  0.0
CC(O)O/C(C#N)=C/S  8.5
C[C@H](O)O[C@]1(C#N)CS1  10.1
CC(O)OC(=C=N)C=S  33.3